Computed reactions, easiest found (electronic energies, gas phase; products apart; closed-shell steps only; from a machine-learned potential, ±2 kJ/mol)

Start: C=C(C)[C@@]12C[C@@H](F)N1N2C
- C=NN1C(=C(C)C)CC1F: activation energy 153 kJ/mol   ΔE = -73 kJ/mol
- C=N[C@]1(C(=C)C)C[C@@H](F)N1: activation energy 243 kJ/mol   ΔE = -125 kJ/mol
- C=C(C)C(=C)N(C)/N=C/F: activation energy 268 kJ/mol   ΔE = -47 kJ/mol
- C=C(C)C12C[C-](F)N1[NH+]2C: activation energy 289 kJ/mol   ΔE = +285 kJ/mol  (hydrogen shift)
- C=C(C)C12C=CN1N2C.F: activation energy 321 kJ/mol   ΔE = +154 kJ/mol  (loss of hydrogen fluoride)


Start: NC1=C(Br)CN1
- C=C(Br)C(=N)N: activation energy 114 kJ/mol   ΔE = -96 kJ/mol  (ring opening)
- [NH-]C1=C(Br)C[NH2+]1: activation energy 271 kJ/mol   ΔE = +123 kJ/mol  ([1,3] hydrogen shift)
- N/C(Br)=C1/CN1: activation energy 295 kJ/mol   ΔE = +66 kJ/mol
- NC1=NCC1Br: activation energy 307 kJ/mol   ΔE = -61 kJ/mol  ([1,3] hydrogen shift)
- NC1=C(Br)C=N1.[H][H]: activation energy 341 kJ/mol   ΔE = +243 kJ/mol  (loss of hydrogen)


Start: C#CC(C)/C=C/N
- C=C1[C@@H](C)[C@@H]1C=N: activation energy 212 kJ/mol   ΔE = 0 kJ/mol
- C=C1[C@@H](C)[C@H]1C=N: activation energy 243 kJ/mol   ΔE = +4 kJ/mol
- CC1=CC(N)C=C1: activation energy 267 kJ/mol   ΔE = -127 kJ/mol
- C#CC(C)CC=N: activation energy 273 kJ/mol   ΔE = -10 kJ/mol  ([1,3] hydrogen shift)
- C#CN.C=C=CC: activation energy 306 kJ/mol   ΔE = +166 kJ/mol


Start: CC(C)C(C)ON
- C=CC(C)C.NO: activation energy 275 kJ/mol   ΔE = +81 kJ/mol
- C/C=C/C.CON: activation energy 424 kJ/mol   ΔE = +115 kJ/mol